Easiest reactions found, calculated (gas phase, electronic energies; products apart; closed-shell steps only; from a machine-learned potential, ±2 kJ/mol)

# CCC(N)(CS)CCF
1. C=CC(N)(CC)CS.F; activation energy 258 kJ/mol; reaction energy +52 kJ/mol  (loss of hydrogen fluoride)
2. CC/C(=C/CF)CS.N; activation energy 281 kJ/mol; reaction energy +69 kJ/mol  (loss of ammonia)
3. CCC(S)(CN)CCF; activation energy 283 kJ/mol; reaction energy +14 kJ/mol
4. CC.NC1(CCF)CS1; activation energy 301 kJ/mol; reaction energy +72 kJ/mol  (loss of ethane)
5. C=S.CCC(N)CCF; activation energy 313 kJ/mol; reaction energy +118 kJ/mol
6. C/C=C(\CS)CCF.N; activation energy 318 kJ/mol; reaction energy +66 kJ/mol  (loss of ammonia)
7. CC/C(N)=C\S.CCF; activation energy 397 kJ/mol; reaction energy +71 kJ/mol
8. CCC(=N)CS.CCF; activation energy 423 kJ/mol; reaction energy +60 kJ/mol

---

# C=C1OCNN1N
1. C=NN(N)C(=C)O; activation energy 166 kJ/mol; reaction energy -6 kJ/mol
2. C=C([O-])N=[NH2+].C=N; activation energy 182 kJ/mol; reaction energy +76 kJ/mol  (retro-[3+2] cycloaddition)
3. C=NN(N)C(C)=O; activation energy 205 kJ/mol; reaction energy -100 kJ/mol
4. C=C1OC[N-]N1[NH3+]; activation energy 224 kJ/mol; reaction energy +215 kJ/mol  ([1,3] hydrogen shift)
5. C=C(N=N)OCN; activation energy 248 kJ/mol; reaction energy -27 kJ/mol

---

# CC[C@]1(O)SC[C@H]1/C=N/C
1. CCC(=O)C(/C=N/C)CS; activation energy 165 kJ/mol; reaction energy -24 kJ/mol

---

# C[C@@H](F)S[C@H](C)S
1. CC(F)S.CC=S; activation energy 198 kJ/mol; reaction energy +87 kJ/mol
2. C=CSC(C)S.F; activation energy 227 kJ/mol; reaction energy +62 kJ/mol  (loss of hydrogen fluoride)
3. C=CSC(C)F.S; activation energy 267 kJ/mol; reaction energy +89 kJ/mol  (loss of hydrogen sulfide)
4. C[C@@H](F)[C@H](C)SS; activation energy 343 kJ/mol; reaction energy -30 kJ/mol

---

# CN(N)C1NCSS1
1. CN(N)/C=N\CSS; activation energy 121 kJ/mol; reaction energy +60 kJ/mol
2. C=NC(SS)N(C)N; activation energy 195 kJ/mol; reaction energy +77 kJ/mol
3. C=NC1NCSS1.N; activation energy 315 kJ/mol; reaction energy -15 kJ/mol  (loss of ammonia)
4. C1=NCSS1.CNN; activation energy 342 kJ/mol; reaction energy +79 kJ/mol

---

# NC1CC(N=O)=C1O
1. NC1C/C(=N/O)C1=O; activation energy 18 kJ/mol; reaction energy -74 kJ/mol  ([1,5] hydrogen shift)
2. C=C(N=O)/C(O)=C/N; activation energy 114 kJ/mol; reaction energy -19 kJ/mol  (ring opening)
3. N[C@H]1[C@@H]2/C(=N\O)[C@]12O; activation energy 240 kJ/mol; reaction energy +87 kJ/mol
4. NC1=C(O)/C(=N/O)C1; activation energy 284 kJ/mol; reaction energy -51 kJ/mol  ([1,5] hydrogen shift)

---

# C[C@H](N)[C@]1(F)O[C@H]1N(C)C
1. C[C@H](N)[C@@](O)(F)[C]N(C)C; activation energy 177 kJ/mol; reaction energy +69 kJ/mol
2. C[C@H](N)[C@H](F)C(=O)N(C)C; activation energy 258 kJ/mol; reaction energy -134 kJ/mol

---

# CS(=O)c1ccc(CN)cc1
1. C=N.CS(=O)c1ccccc1; activation energy 447 kJ/mol; reaction energy +96 kJ/mol